Isomers, calculated energies in kJ/mol (electronic energies, gas phase; best shapes found; ±2 kJ/mol)

CC/N=C(O)/N=C/Br < C/C=N/C(CBr)=N\O < CC/N=C(Br)/C=N/O < CCN/C(=C\Br)N=O < CC/N=C1\C(Br)N1O
0, 119, 125, 202, 294

N/N=C/C(S)NS < NN/C=C(/S)NS < N/N=C/C(S)[NH2+][S-] < NN[C@H]1SN[C@@H]1S
0, 29, 40, 47

CN1C(=N)CCC1(C)F < CNC1=NC(C)(F)CC1 < CNC(C)(F)CCC#N < CCC(C)(F)N(C)C#N < C[NH+]1C([NH-])=CCC1(C)F
0, 9, 46, 77, 214

CC1(C)CCOC1(O)C=O < CC(C)CCOC(=O)C=O < CC(C)(CCO)C(=O)C=O < C=CC(C)(C)C(O)(O)C=O
0, 2, 35, 41

CCC1=C(Cl)CN(C)S1 < C=NC/C(Cl)=C(\S)CC < CCC(=S)C1(Cl)CN1C
0, 19, 77

CCCC(C)(N)C(=O)S < CCCC(C)(N)C(O)=S < CCC[C@]1(C)N[C@@]1(O)S
0, 4, 113

C=CC(=C)C(C)N < C=C1[C@H](C)N[C@H]1C < C[C@@H]1N2[C@@H](C)C12C
0, 42, 92

ClC1CCCCC1 < ClCC1CCCC1 < C=CCCCCCl
0, 33, 100

NCC1CCCCC1 < NC1CCCCCC1 < CCCC1CCNC1
0, 19, 46

CC1(CCl)NCCC1=O < CC1(CCl)NCC=C1O < CC(CCl)NCC=C=O < C/C(CCl)=N\C/C=C/O < C/C(CCl)=N/C/C=C/O < C[C@]1(CCl)N2CC[C@]21O
0, 48, 101, 109, 115, 174